Easiest reactions found, calculated (electronic energies, gas phase; relative to separate molecules; from a machine-learned potential, ±0.8 kcal/mol)

**C=C(/N=C(/C)Br)C1=CCC=C1**
→ C=C(/N=C(/C)Br)C1=CC=CC1: activation energy 30 kcal/mol, energy change -1 kcal/mol  ([1,5] hydrogen shift)
→ C/C(Br)=N/[C@]12C[C@@H]3C=C1[C@H]2C3: activation energy 97 kcal/mol, energy change 76 kcal/mol

* * *

**C1NC[SiH2]1.C=CNC(O)O**
→ CC(NC(O)O)N1C[SiH2]C1: activation energy 46 kcal/mol, energy change -25 kcal/mol  (addition)